Computed reactions, easiest found (gas phase, no zero-point energy; reactants and products apart; closed-shell steps only; machine-learned potential)

From CC(=O)/C=C(/C)C#N
1. CC(O)=C=C(C)C#N; reaction energy 24.6 ± 0.6 kcal/mol; activation energy 65.1 ± 0.6 kcal/mol
2. C=C(C#N)/C=C(/C)O; reaction energy 6.3 ± 0.6 kcal/mol; activation energy 69.6 ± 0.6 kcal/mol
3. CN=C=C(C)C=C=O; reaction energy 38.2 ± 0.6 kcal/mol; activation energy 84.6 ± 2.1 kcal/mol
4. C=C1C=C(C)C(=N)O1; reaction energy -0.8 ± 0.6 kcal/mol; activation energy 85.6 ± 0.6 kcal/mol
5. C.CC(=C=C=O)C#N; reaction energy 41.4 ± 0.6 kcal/mol; activation energy 88.7 ± 2.1 kcal/mol
6. CC1=CC(=O)CC1=N; reaction energy -8.2 ± 0.6 kcal/mol; activation energy 89.5 ± 0.6 kcal/mol


From O=CCC(=O)O.c1c[nH]cn1
1. O=CCC(=O)OC1CNC=N1; reaction energy 4.3 ± 0.8 kcal/mol; activation energy 32.6 ± 0.8 kcal/mol
2. O=C/C=C(/O)OC1CNC=N1; reaction energy 21.6 ± 0.8 kcal/mol; activation energy 39.9 ± 0.8 kcal/mol
3. O=C/C=C(/O)OC1CN=CN1; reaction energy 20.1 ± 0.8 kcal/mol; activation energy 41.3 ± 0.8 kcal/mol
4. O=CC[C@@]1(O)O[C@@H]2C=N[C@H]1N2; reaction energy 28.4 ± 0.8 kcal/mol; activation energy 43.6 ± 0.8 kcal/mol
5. O=CCC(O)(O)C1C=NC=N1; reaction energy 12.9 ± 0.8 kcal/mol; activation energy 47.1 ± 0.8 kcal/mol
6. O=CCC(O)(O)n1ccnc1; reaction energy -1.8 ± 0.8 kcal/mol; activation energy 53.3 ± 0.8 kcal/mol


From CN(C)CC(=O)O.c1ccoc1
1. CN(C)CC(=O)OC1CC=CO1; reaction energy 0.5 ± 0.8 kcal/mol; activation energy 40.8 ± 0.8 kcal/mol
2. CN(C)CC(=O)OC1C=COC1; reaction energy 3.7 ± 0.8 kcal/mol; activation energy 41.1 ± 0.8 kcal/mol
3. CN(C)CC(O)(O)C1C=C=CO1; reaction energy 68.2 ± 0.8 kcal/mol; activation energy 99.3 ± 0.9 kcal/mol


From CO/C(N)=N/C(O)CS
1. COC(=N)/N=C/CS.O; reaction energy 22.9 ± 0.6 kcal/mol; activation energy 32.1 ± 0.6 kcal/mol
2. COC(=N)/N=C\CS.O; reaction energy 23.1 ± 0.6 kcal/mol; activation energy 36.7 ± 0.6 kcal/mol
3. COC(=N)N.O=CCS; reaction energy 17.4 ± 0.6 kcal/mol; activation energy 46.4 ± 0.6 kcal/mol
4. COC(=N)/N=C/O.CS; reaction energy 18.4 ± 0.6 kcal/mol; activation energy 57.8 ± 0.6 kcal/mol
5. COC(=N)/N=C\O.CS; reaction energy 15.6 ± 0.6 kcal/mol; activation energy 66.4 ± 0.6 kcal/mol
6. CO/C(N)=N/C=C\S.O; reaction energy 14.4 ± 0.6 kcal/mol; activation energy 72.5 ± 0.6 kcal/mol